Lowest calculated barriers found (gas phase, electronic energies; products apart; closed-shell steps only)

reaction, barrier, reaction energy (eV)
CNNC(CS)ONC -> C=N.CNNC(O)CS | 2.56 ± 0.03 | -0.67 ± 0.03
CNNC(CS)ONC -> CNN.CNO/C=C/S | 3.07 ± 0.03 | +1.10 ± 0.03
CNNC(CS)ONC -> C=C(NNC)ONC.S | 3.48 ± 0.09 | +0.99 ± 0.03